[1,3] hydrogen shift, calculated reaction energy (gas phase, no zero-point energy; closed-shell steps only; ±0.6 kcal/mol)

(reaction energy; kcal/mol)
C=C1CN=C(C)N1 | C=C1C[N-]C(=C)[NH2+]1 | +62
CC(=O)C(=O)C[SiH3] | CC(=O)/C(O)=C/[SiH3] | +2
C=C(Cl)OC(C)(S)OC(N)=O | C=C(Cl)OC(C)(S)OC(=N)O | +22
CCC1=C(N)CCCC1N | CC[C@H]1C(=N)CCC[C@@H]1N | -2
CCC(=O)C(=O)Cc1ccc(F)cc1 | CCC(=O)/C(O)=C/c1ccc(F)cc1 | -2
O=CCC(=O)C(=O)CCl | O=C/C=C(/O)C(=O)CCl | +4
CN/C(Br)=N/CC(C)CN | C/N=C(\Br)NCC(C)CN | -1
CC(=O)C(=O)CC(N)=O | CC(=O)/C(O)=C\C(N)=O | +8
NC(=O)CC(=O)C(=O)CCC(=O)O | NC(=O)/C=C(/O)C(=O)CCC(=O)O | +8
C[Si](C)(C)CC(=O)C(=O)CO | C[Si](C)(C)/C=C(\O)C(=O)CO | +9
CC(=O)C(=O)CC1CO1 | C=C(O)C(=O)CC1CO1 | +4
CCC1=C(O)CC=C(O)C1 | CCC1CC(O)=CCC1=O | -7
CC(=O)C(=O)CC(N)=O | CC(=O)C(=O)CC(=N)O | +13
CCCC(=O)C(=O)CC(C)(C)C | CC/C=C(\O)C(=O)CC(C)(C)C | +2
CP(C)CC(=O)C(=O)CC(=O)O | CP(C)CC(=O)/C(O)=C\C(=O)O | +2